Lowest calculated barriers found (electronic energies, gas phase; products apart; closed-shell steps only; machine-learned potential)

Start: COC(=O)CCC(=O)C(=O)O

| product | reaction energy (kcal/mol) | barrier (kcal/mol) | kind |
|---|---|---|---|
| COC(=O)CCC1(O)OC1=O | 25 ± 1 | 37 ± 1 |  |
| COC1(O)CC=C(C(=O)O)O1 | 17 ± 1 | 47 ± 1 |  |
| COC1=CCC(O)(C(=O)O)O1 | 22 ± 1 | 58 ± 1 |  |
| CCC(=O)C(=O)OC(=O)OC | 12 ± 1 | 98 ± 1 |  |

* * *

Start: Nc1ccc(C(=O)CCC(=O)F)cc1

| product | reaction energy (kcal/mol) | barrier (kcal/mol) | kind |
|---|---|---|---|
| NC1=C[C@H]2O[C@@]3(F)CCC(=C2C=C1)O3 | 65 ± 1 | 73 ± 1 |  |

* * *

Start: CC(=O)NC(=O)CCC(=O)[Si](C)(C)C

| product | reaction energy (kcal/mol) | barrier (kcal/mol) | kind |
|---|---|---|---|
| CC1=NC(=O)CCC(O)([Si](C)(C)C)O1 | 14 ± 1 | 40 ± 1 |  |
| CC(=O)N=C=O.CCC(=O)[Si](C)(C)C | 18 ± 1 | 85 ± 1 |  |

* * *

Start: O=C(F)CCC(=O)S

| product | reaction energy (kcal/mol) | barrier (kcal/mol) | kind |
|---|---|---|---|
| O=C(F)CCC(O)=S | 4 ± 1 | 32 ± 1 | [1,3] hydrogen shift |
| OC1(S)CC=C(F)O1 | 32 ± 1 | 55 ± 1 |  |
| OC1(F)CC=C(S)O1 | 19 ± 1 | 59 ± 1 |  |
| F.O=C=CCC(=O)S | 34 ± 1 | 64 ± 1 | loss of hydrogen fluoride |
| CCC(=O)F.O=C=S | -7 ± 1 | 73 ± 1 |  |
| O=C(F)C/C=C(\O)S | 18 ± 1 | 75 ± 1 | [1,3] hydrogen shift |

* * *

Start: N#CCC(=O)CCC(=O)S

| product | reaction energy (kcal/mol) | barrier (kcal/mol) | kind |
|---|---|---|---|
| N#CCC(=O)CCC(O)=S | 5 ± 1 | 34 ± 1 | [1,3] hydrogen shift |
| N#CCC1(O)CCC(=S)O1 | 1 ± 1 | 43 ± 1 |  |
| N#CCC1(O)CCC(=O)S1 | -7 ± 1 | 46 ± 1 |  |
| N#CCC1=CCC(O)(S)O1 | 16 ± 1 | 47 ± 1 |  |
| N#C/C=C1/CCC(O)(S)O1 | 11 ± 1 | 49 ± 1 |  |
| N#CCC1(O)CC=C(S)O1 | 15 ± 1 | 50 ± 1 |  |
| N#C/C=C(/O)CCC(=O)S | 4 ± 1 | 64 ± 1 | [1,3] hydrogen shift |
| N#CCC(=O)C/C=C(\O)S | 19 ± 1 | 73 ± 1 | [1,3] hydrogen shift |
| CCC(=O)CC#N.O=C=S | -5 ± 1 | 75 ± 1 |  |

* * *

Start: O=C(CCO)CCC(=O)C(=O)O

| product | reaction energy (kcal/mol) | barrier (kcal/mol) | kind |
|---|---|---|---|
| O=C(O)C1=CCC(O)(CCO)O1 | 5 ± 1 | 41 ± 1 |  |
| C=C(O)CCC(=O)C(=O)O.C=O | 34 ± 1 | 44 ± 1 | loss of formaldehyde |
| O=C(O)C1(O)CC=C(CCO)O1 | 4 ± 1 | 48 ± 1 |  |
| O=C(O)CCC(=O)CCO.[C-]#[O+] | -1 ± 1 | 62 ± 1 | loss of carbon monoxide |
| O=C(O)C(=O)CC/C(O)=C/CO | 14 ± 1 | 77 ± 1 | [1,3] hydrogen shift |
| O=C(O)C(=O)C/C=C(\O)CCO | 11 ± 1 | 80 ± 1 | [1,3] hydrogen shift |
| C=O.CC(=O)CCC(=O)C(=O)O | 20 ± 1 | 96 ± 1 | loss of formaldehyde |

* * *

Start: O=C(O)CC(=O)CCC(=O)C1CC1

| product | reaction energy (kcal/mol) | barrier (kcal/mol) | kind |
|---|---|---|---|
| C=C(O)CCC(=O)C1CC1.O=C=O | 7 ± 1 | 29 ± 1 | loss of carbon dioxide |
| O=C(O)/C=C1\CCC(O)(C2CC2)O1 | 4 ± 1 | 44 ± 1 |  |
| O=C(O)CC1(O)CC=C(C2CC2)O1 | 8 ± 1 | 49 ± 1 |  |
| C/C=C/C(=O)CCC(=O)CC(=O)O | -4 ± 1 | 66 ± 2 |  |
| O=C(O)C/C(O)=C/CC(=O)C1CC1 | 10 ± 1 | 75 ± 1 | [1,3] hydrogen shift |
| C=C(C)C(=O)CCC(=O)CC(=O)O | -5 ± 1 | 79 ± 2 |  |

* * *

Start: C=CCC(=O)CCC(=O)C(=C)C

| product | reaction energy (kcal/mol) | barrier (kcal/mol) | kind |
|---|---|---|---|
| C=C(C)C1(O)CC=CC(=O)CC1 | -1 ± 1 | 46 ± 1 |  |
| C=C/C=C(\O)CCC(=O)C(=C)C | 7 ± 1 | 74 ± 1 | [1,3] hydrogen shift |

* * *

Start: O=C(Cl)CCC(=O)Oc1ccccc1

| product | reaction energy (kcal/mol) | barrier (kcal/mol) | kind |
|---|---|---|---|
| Cl.O=C=CCC(=O)Oc1ccccc1 | 31 ± 1 | 48 ± 1 | loss of hydrogen chloride |
| OC1(Cl)CC=C(Oc2ccccc2)O1 | 28 ± 1 | 63 ± 1 |  |
| O=C(CCCl)Oc1ccccc1.[C-]#[O+] | 13 ± 1 | 89 ± 1 | loss of carbon monoxide |

* * *

Start: O=CCCC(=O)C1CC1

| product | reaction energy (kcal/mol) | barrier (kcal/mol) | kind |
|---|---|---|---|
| OC1(C2CC2)CC=CO1 | 9 ± 1 | 43 ± 1 |  |
| OC1CC=C(C2CC2)O1 | 7 ± 1 | 46 ± 1 |  |
| OC1CCC(=C2CC2)O1 | 21 ± 1 | 60 ± 1 |  |
| C/C=C/C(=O)CCC=O | -6 ± 1 | 64 ± 2 |  |
| O=CC/C=C(\O)C1CC1 | 13 ± 1 | 71 ± 1 | [1,3] hydrogen shift |
| O=C(C/C=C\O)C1CC1 | 10 ± 1 | 74 ± 1 | [1,3] hydrogen shift |
| C=CC(=O)C1CC1.C=O | 33 ± 1 | 80 ± 1 | loss of formaldehyde |

* * *

Start: C=CCC(=O)CCC(C)=O

| product | reaction energy (kcal/mol) | barrier (kcal/mol) | kind |
|---|---|---|---|
| CC1(O)CC=CC(=O)CC1 | -5 ± 1 | 49 ± 1 |  |
| CC(=O)C[C@H]1C(=O)C[C@@H]1C | 1 ± 1 | 65 ± 2 |  |
| C=C/C=C(\O)CCC(C)=O | 7 ± 1 | 70 ± 1 | [1,3] hydrogen shift |
| CC(=O)CCC1C=CCO1 | 6 ± 1 | 73 ± 2 |  |
| C=CC/C(O)=C/CC(C)=O | 8 ± 1 | 73 ± 1 | [1,3] hydrogen shift |
| C=CCC(=O)C/C=C(/C)O | 9 ± 1 | 73 ± 1 | [1,3] hydrogen shift |
| C/C=C/C(=O)CCC(C)=O | -5 ± 1 | 79 ± 1 | [1,3] hydrogen shift |
| C=CC.CC(=O)CC=C=O | 29 ± 1 | 91 ± 1 | loss of propene |
| C=C=C.CC(=O)CCC=O | 40 ± 1 | 94 ± 1 |  |

* * *

Start: CN(C)C(=O)CCC=O

| product | reaction energy (kcal/mol) | barrier (kcal/mol) | kind |
|---|---|---|---|
| CN(C)C1(O)CC=CO1 | 20 ± 1 | 36 ± 1 |  |
| CN(C)C1=CCC(O)O1 | 18 ± 1 | 48 ± 1 |  |
| CN(C)C1CCC(=O)O1 | -4 ± 1 | 63 ± 1 |  |
| CN(C)/C(O)=C/CC=O | 21 ± 1 | 65 ± 1 | [1,3] hydrogen shift |
| C[NH+](C)/C([O-])=C/CC=O | 37 ± 1 | 71 ± 1 | [1,3] hydrogen shift |
| C/N=C(\CCC=O)OC | 19 ± 1 | 73 ± 1 | [1,3] shift of a group |
| CN(C)C(=O)C/C=C\O | 7 ± 1 | 74 ± 1 | [1,3] hydrogen shift |
| C=CC(=O)N(C)C.C=O | 34 ± 1 | 81 ± 1 | loss of formaldehyde |
| C=NC.O=CCCC=O | 38 ± 1 | 90 ± 1 |  |